Addition, calculated barrier and reaction energy (gas phase, no zero-point energy; relative to separate molecules; closed-shell steps only; ±0.7 kcal/mol)

(barrier, reaction energy; kcal/mol)
C=CO.ClCCBr | C[C@@H](O)[C@H](Br)CCl | 72.8 | -26.0
O=C(O)CCCCl.c1ccoc1 | O=C(CCCCl)OC1CC=CO1 | 39.5 | -1.2
C=CO.CC(=O)C(C)Cl | C[C@H](Cl)[C@@H](C)OCC=O | 50.5 | -7.1
CNCNC=O.N=C1CC=C1Cl | CNCN(C=O)[C@@H]1CC(=N)[C@H]1Cl | 60.6 | -20.0
C#CCC(C)Cl.CC(=O)O | CC(=O)O/C=C/CC(C)Cl | 35.6 | -26.0
C#CC(C)Cl.CS | C=C(SC)C(C)Cl | 55.7 | -39.7